Calculated barriers (electronic energies, gas phase; relative to separate molecules)

{
 "reactant": "CS(=O)c1ccco1.Cl",
 "reactions_kcal_mol": [
  {
   "product": "CS(=O)C1(Cl)C=CCO1",
   "barrier": 31.5,
   "error": 0.7,
   "type": "addition"
  },
  {
   "product": "CS(=O)C1C=CC(Cl)O1",
   "barrier": 33.2,
   "error": 0.6,
   "type": "addition"
  },
  {
   "product": "CS(=O)C1=CC(Cl)CO1",
   "barrier": 36.6,
   "error": 0.6,
   "type": "addition"
  },
  {
   "product": "CS(=O)C1OC=CC1Cl",
   "barrier": 38.3,
   "error": 0.6,
   "type": "addition"
  },
  {
   "product": "CS(=O)C1=CCC(Cl)O1",
   "barrier": 40.1,
   "error": 0.6,
   "type": "addition"
  },
  {
   "product": "CS(=O)C1(Cl)CC=CO1",
   "barrier": 40.3,
   "error": 0.7,
   "type": "addition"
  },
  {
   "product": "CS(=O)Cl.c1ccoc1",
   "barrier": 44.9,
   "error": 2.1
  }
 ]
}

---

{
 "reactant": "Cl.[SiH3]c1ccco1",
 "reactions_kcal_mol": [
  {
   "product": "[SiH3]C1(Cl)C=CCO1",
   "barrier": 29.8,
   "error": 0.5,
   "type": "addition"
  },
  {
   "product": "[SiH3][C@@H]1C=C[C@@H](Cl)O1",
   "barrier": 32.0,
   "error": 0.5,
   "type": "addition"
  },
  {
   "product": "[SiH3][C@@H]1OC=C[C@H]1Cl",
   "barrier": 33.4,
   "error": 0.5,
   "type": "addition"
  },
  {
   "product": "[SiH3]C1(Cl)CC=CO1",
   "barrier": 33.5,
   "error": 0.5,
   "type": "addition"
  },
  {
   "product": "Cl[SiH2]c1ccco1.[H][H]",
   "barrier": 34.0,
   "error": 0.5
  },
  {
   "product": "[SiH3]C1=CC(Cl)CO1",
   "barrier": 36.2,
   "error": 0.5,
   "type": "addition"
  },
  {
   "product": "[SiH3]C1=CCC(Cl)O1",
   "barrier": 37.0,
   "error": 0.5,
   "type": "addition"
  }
 ]
}

---

{
 "reactant": "CC(=O)Nc1ccco1.Cl",
 "reactions_kcal_mol": [
  {
   "product": "CC(=O)N[C@@H]1OC=C[C@H]1Cl",
   "barrier": 32.6,
   "error": 0.7,
   "type": "addition"
  },
  {
   "product": "C.Cl.O=C=Nc1ccco1",
   "barrier": 65.2,
   "error": 0.7,
   "type": "loss of methane"
  }
 ]
}

---

{
 "reactant": "C#N.CC(C)c1ccco1",
 "reactions_kcal_mol": [
  {
   "product": "CC(C)[C@@]12C=C[C@@H](C=N1)O2",
   "barrier": 30.8,
   "error": 0.7,
   "type": "[4+2] cycloaddition"
  },
  {
   "product": "CC(C)C1(C#N)C=CCO1",
   "barrier": 40.9,
   "error": 0.7,
   "type": "addition"
  },
  {
   "product": "CC(C)=C1OC=CC1C=N",
   "barrier": 41.5,
   "error": 0.7,
   "type": "addition"
  },
  {
   "product": "CC(C)[C@@H]1C=C[C@@H](C#N)O1",
   "barrier": 43.4,
   "error": 0.7,
   "type": "addition"
  },
  {
   "product": "C=NC1C=COC1=C(C)C",
   "barrier": 47.6,
   "error": 0.7,
   "type": "addition"
  },
  {
   "product": "CC(C)C1=C=CC(C=N)O1",
   "barrier": 92.0,
   "error": 0.9,
   "type": "addition"
  }
 ]
}

---

{
 "reactant": "C#N.c1coc(C2CCC2)c1",
 "reactions_kcal_mol": [
  {
   "product": "C1=C[C@@]2(C3CCC3)N=C[C@@H]1O2",
   "barrier": 32.0,
   "error": 0.8,
   "type": "[4+2] cycloaddition"
  },
  {
   "product": "N#CC1(C2CCC2)C=CCO1",
   "barrier": 42.4,
   "error": 0.8,
   "type": "addition"
  },
  {
   "product": "N=CC1C=COC1=C1CCC1",
   "barrier": 43.2,
   "error": 0.8,
   "type": "addition"
  }
 ]
}

---

{
 "reactant": "C#N.CP(C)c1ccco1",
 "reactions_kcal_mol": [
  {
   "product": "CP(C)[C@@]12C=C[C@@H](C=N1)O2",
   "barrier": 32.7,
   "error": 0.7,
   "type": "[4+2] cycloaddition"
  },
  {
   "product": "CP(C)[C@@]12C=C[C@@H](N=C1)O2",
   "barrier": 33.2,
   "error": 0.7,
   "type": "[4+2] cycloaddition"
  },
  {
   "product": "CP(C)[C@@H]1C=C[C@@H](C#N)O1",
   "barrier": 44.2,
   "error": 0.7,
   "type": "addition"
  },
  {
   "product": "CP(C)C1(C#N)C=CCO1",
   "barrier": 44.3,
   "error": 0.7,
   "type": "addition"
  },
  {
   "product": "[C-]#[N+]C1CC=C(P(C)C)O1",
   "barrier": 60.1,
   "error": 0.7,
   "type": "addition"
  },
  {
   "product": "CP(C)c1cc(C=N)co1",
   "barrier": 97.6,
   "error": 2.1,
   "type": "addition"
  }
 ]
}

---

{
 "reactant": "C#N.N#Cc1ccc(-c2ccco2)cc1",
 "reactions_kcal_mol": [
  {
   "product": "N#CC1=C[C@@H]2N=C[C@@H]3C=COC3=C2C=C1",
   "barrier": 45.0,
   "error": 1.1,
   "type": "[4+2] cycloaddition"
  },
  {
   "product": "N#Cc1ccc(C2=C=CC(C=N)O2)cc1",
   "barrier": 90.9,
   "error": 1.1,
   "type": "addition"
  }
 ]
}

---

{
 "reactant": "C#N.Nc1ccco1",
 "reactions_kcal_mol": [
  {
   "product": "N=CC1C=COC1=N",
   "barrier": 26.4,
   "error": 0.6,
   "type": "addition"
  },
  {
   "product": "N[C@@]12C=C[C@@H](C=N1)O2",
   "barrier": 29.8,
   "error": 0.6,
   "type": "[4+2] cycloaddition"
  },
  {
   "product": "N[C@@]12C=C[C@@H](N=C1)O2",
   "barrier": 30.1,
   "error": 0.6,
   "type": "[4+2] cycloaddition"
  },
  {
   "product": "N#C[C@@H]1C=C[C@@H](N)O1",
   "barrier": 42.3,
   "error": 0.6,
   "type": "addition"
  },
  {
   "product": "C=NC1C=COC1=N",
   "barrier": 44.0,
   "error": 0.6,
   "type": "addition"
  },
  {
   "product": "N=CC1C=C=C(N)O1",
   "barrier": 77.0,
   "error": 0.6,
   "type": "addition"
  }
 ]
}